Computed reactions and their energies (electronic energies, gas phase; relative to separate molecules; ±3 kJ/mol)

reaction, reaction energy (kJ/mol)
C=CC/C=C\C#N.C=CO >> C=CC/C=C\C(=N)CC=O  -48
C=CC/C=C\C#N.C=CO >> C=CCC(CC#N)CC=O  -133
C=CC/C=C\C#N.C=CO >> CC(CC=O)C/C=C\C#N  -140
C=CC/C=C\C#N.C=CO >> C=CCCC(C#N)CC=O  -124
C=CC/C=C\C#N.C=CO >> C=CC/C=C\C(=N)OC=C  -17
C=C(C)/C=C\C#N.C=CO >> C=C(C)/C=C\C(=N)CC=O  -35
C=C(C)/C=C\C#N.C=CO >> C=C(C)C=C=C=NC(C)O  58
C=C(C)/C=C\C#N.C=CO >> C=C(C)[C@@H]1C=C=NC[C@@H]1O  96
C/C=C\C#N.C=CO >> C/C=C\C(=N)CC=O  -48
C/C=C\C#N.C=CO >> CC(CC#N)CC=O  -133
C/C=C\C#N.C=CO >> CCC(C#N)CC=O  -118
C/C=C\C#N.C=CO >> C=C[C@@H](C#N)[C@@H](C)O  -83
C/C=C\C#N.C=CO >> C=CC(C#N)CCO  -69
C/C=C\C#N.C=CO >> C[C@@H]1C=C=NC[C@@H]1O  91